Calculated relative energies of isomers, kcal/mol (gas phase, electronic energies; best shapes found; ±0.6 kcal/mol)

isomer,energy
CCC(Br)/N=C/O,0.0
OC/N=C/CCBr,14.0
C=NCCC(O)Br,15.2
C=NC(Br)CCO,19.1
OCN1CCC1Br,20.7

isomer,energy
CCC[C@]1(CC)S[C@@H]1C,0.0
CCC[C@]1(CC)S[C@H]1C,0.1
C/C=C(/CCC)C(C)S,6.7

isomer,energy
CC1(C)OC(=S)C(=O)S1,0.0
C[C@H]1O[C@]2(CS2)C(=O)S1,9.5
C=C1OC(SC)C(=O)S1,14.1
CSc1oc(C)[s+]c1[O-],26.8
C[C]SC(=O)C(=O)SC,62.4

isomer,energy
CC1BC(F)=CNC1=O,0.0
CC1BC(F)=CN=C1O,10.0
CC1(F)BC=C(O)N=C1,13.8
CC1=C(O)N=CC(F)B1,15.6
O[C@]12C[C@H]1B[C@H](F)C=N2,35.8
C[C@H]1B=C(F)C=N[C@H]1O,63.9

isomer,energy
C[C@H]1CC[C@@H]2CC[C@H]1S2,0.0
C[C@@H]1C=CC[C@H](S)CC1,14.4
C=CCCC1CCCS1,15.6
C/C=C\CCC(C)C=S,31.8
C=CC(S)CC/C=C/C,32.7
C=CC(C)C1CC[CH-][SH+]1,76.2

isomer,energy
C[C@H]1CCCO[SiH2][C@@H]1C,0.0
C[C@H]1CCCO[C@@]1(C)[SiH3],35.8
C/C([SiH3])=C(\C)CCCO,45.8
C=C([SiH3])C(C)CCCO,47.9
C=CC[C@H](C)[C@@](C)(O)[SiH3],50.7